Lowest calculated barriers found (gas phase, no zero-point energy; products apart; closed-shell steps only)

Start: C/N=C1/O[C@H]2CCS[C@@H]1C2

| product | reaction energy (kcal/mol) | barrier (kcal/mol) | kind |
|---|---|---|---|
| C/N=C1\C=CC(CCS)O1 | 15 ± 1 | 66 ± 2 |  |
| CNC1=CCC(CC=S)O1 | 23 ± 1 | 68 ± 1 |  |
| CNC(=O)C1CC=CCS1 | -8 ± 1 | 73 ± 1 |  |
| C=NC1=CCC(CCS)O1 | 23 ± 1 | 74 ± 1 |  |
| CCSC1C=CO/C1=N/C | 20 ± 1 | 120 ± 1 |  |

* * *

Start: CN(C)C(=O)C1COC1=O

| product | reaction energy (kcal/mol) | barrier (kcal/mol) | kind |
|---|---|---|---|
| C=CC(=O)N(C)C.O=C=O | -12 ± 1 | 40 ± 1 | retro-[2+2] cycloaddition |
| C=O.CN(C)C(=O)C=C=O | 33 ± 1 | 60 ± 1 | retro-[2+2] cycloaddition |
| CN1CC(=O)C(CO)C1=O | -11 ± 1 | 73 ± 1 |  |
| CN(C)C(=O)C(=C=O)CO | 12 ± 1 | 81 ± 1 |  |
| CN(C)C(=O)C1=C(O)OC1 | 23 ± 1 | 91 ± 1 | [1,3] hydrogen shift |

* * *

Start: O=C(Cl)OC(Cl)CO

| product | reaction energy (kcal/mol) | barrier (kcal/mol) | kind |
|---|---|---|---|
| Cl.O=C1OCC(Cl)O1 | -3 ± 1 | 38 ± 1 | loss of hydrogen chloride |
| O[C@]1(Cl)OC[C@@H](Cl)O1 | 6 ± 1 | 50 ± 1 |  |
| O/C=C\Cl.O=C(O)Cl | 11 ± 1 | 53 ± 1 |  |
| Cl.O=C(Cl)O/C=C/O | 20 ± 1 | 60 ± 1 | loss of hydrogen chloride |
| Cl.O=CCOC(=O)Cl | 10 ± 1 | 63 ± 1 | loss of hydrogen chloride |
| C=C(Cl)OC(=O)Cl.O | 18 ± 1 | 78 ± 1 | loss of water |
| C=O.O=C(Cl)OCCl | 23 ± 1 | 103 ± 1 | loss of formaldehyde |

* * *

Start: C=C1CC(O)=NC(=O)O1

| product | reaction energy (kcal/mol) | barrier (kcal/mol) | kind |
|---|---|---|---|
| C=C1CC(=O)NC(=O)O1 | -15 ± 1 | 34 ± 1 | [1,3] hydrogen shift |
| C=C(O)N=C=O.C=C=O | 35 ± 1 | 48 ± 1 | retro-[4+2] cycloaddition |
| O=C=NC1(O)CC(=O)C1 | 14 ± 1 | 51 ± 1 | [3,3] sigmatropic shift |
| O=C1CC(=O)N=C(O)C1 | -9 ± 1 | 54 ± 1 | [1,3] shift of a group |
| C=C(C)OC(=O)N=C=O | 1 ± 1 | 85 ± 1 |  |

* * *

Start: C[SiH](C)N1CO1

| product | reaction energy (kcal/mol) | barrier (kcal/mol) | kind |
|---|---|---|---|
| C[SiH](C)NC=O | -77 ± 1 | 36 ± 2 |  |
| C=[N+]([O-])[SiH](C)C | -12 ± 1 | 39 ± 1 | ring opening |

* * *

Start: N=C(F)ONCO

| product | reaction energy (kcal/mol) | barrier (kcal/mol) | kind |
|---|---|---|---|
| N=CO.NC(=O)F | -53 ± 1 | 36 ± 1 |  |
| NC1(F)OCNO1 | -11 ± 1 | 51 ± 1 |  |
| C=O.N=C(F)ON | 21 ± 1 | 55 ± 1 | loss of formaldehyde |
| C=NOC(=N)F.O | 7 ± 1 | 57 ± 1 | loss of water |
| N=C(O)F.N=CO | -35 ± 1 | 60 ± 1 |  |

* * *

Start: CC(C)CC(C)(Cl)ON

| product | reaction energy (kcal/mol) | barrier (kcal/mol) | kind |
|---|---|---|---|
| C=C(Cl)CC(C)C.[NH3+][O-] | 45 ± 1 | 52 ± 1 |  |
| C/C(Cl)=C/C(C)C.NO | 19 ± 1 | 68 ± 1 |  |
| C=C(C)C.CC(=O)Cl.N | -17 ± 1 | 68 ± 2 |  |
| CC(C)CC(C)(Cl)[NH2+][O-] | 17 ± 1 | 83 ± 1 | [1,2] shift of a group |

* * *

Start: O=C1OC2=CC2S1

| product | reaction energy (kcal/mol) | barrier (kcal/mol) | kind |
|---|---|---|---|
| O=C1C=C1.O=C=S | -23 ± 1 | 13 ± 1 | retro-[4+2] cycloaddition |
| O=C1C=C(C=S)O1 | -24 ± 1 | 59 ± 1 |  |